Calculated relative energies of isomers, kJ/mol (gas phase, electronic energies; best shapes found; machine-learned potential, ±3 kJ/mol)

isomer,energy
C[C@@]1(C(=O)F)CCN[C@@H]1N,0
CC(C=N)(CCN)C(=O)F,45
C[C@@]12CCN[C@@H]1N[C@]2(O)F,62
C[C@@]12CCN([C@@H]1N)[C@]2(O)F,119

---

isomer,energy
C=C[C@@]1(F)CC[C@@H](C)C1=O,0
C=C=CCCC(C)C(=O)F,51
C=C/C(F)=C(\O)C(C)C=C,108